Isomers, calculated energies in kcal/mol (gas phase, no zero-point energy; best shapes found; ±0.6 kcal/mol)

| isomer | energy |
|---|---|
| C=NCC(=N)CCCC | 0 |
| C=NC/C(N)=C\CCC | 3 |
| CC/C=C\C1(N)CN1C | 20 |
| C=NC/C([NH3+])=[C-]\CCC | 72 |

---

| isomer | energy |
|---|---|
| CO[C@H]1C(=O)C[C@@H](Br)[C@@H]1C | 0 |
| COC(C(C)=O)/C(C)=C/Br | 16 |
| C=C(O)C(OC)/C(C)=C/Br | 26 |
| C=C1[C@H](Br)[C@@](C)(O)[C@H]1OC | 31 |

---

| isomer | energy |
|---|---|
| C=C(C)/C(=C/N)SC | 0 |
| CSC(C=N)=C(C)C | 2 |
| CSC1=C(C)CC1N | 11 |
| CS[C@]12N[C@H]1C[C@@H]2C | 26 |

---

| isomer | energy |
|---|---|
| Cc1cc(=O)n(C)p1C | 0 |
| CNP(C)C(C)=C=C=O | 52 |
| CC1=C=C(O)N(C)P1C | 56 |

---

| isomer | energy |
|---|---|
| CN1N=C(C/N=C\S)[C@H]2C[C@H]21 | 0 |
| C[N+]1=CCC=C(C/N=C\S)[N-]1 | 5 |
| C=C/C=C(C/N=C\S)\N=N\C | 7 |

---

| isomer | energy |
|---|---|
| C[C@@](N)(O)[C@@]1(C)NC1=O | 0 |
| C[C@](N)(O)[C@@]1(C)NC1=O | 0 |
| C/C(=C1/NO1)C(C)(N)O | 47 |
| C[C@](N)(O)[C@@]1(C)[C@@H]2ON21 | 60 |
| C[C@@](N)(O)[C@@]1(C)[C@@H]2ON21 | 61 |